Lowest calculated barriers found (gas phase, no zero-point energy; products apart; ±2 kJ/mol)

# C[C@@H](O)[C@@H]([SiH3])CN
  C/C=C\CN.O[SiH3]   Ea = 150 kJ/mol; reaction energy -32 kJ/mol
  C=C([SiH3])C(C)O.N   Ea = 262 kJ/mol; reaction energy 52 kJ/mol
  C=CC([SiH3])CN.O   Ea = 289 kJ/mol; reaction energy 57 kJ/mol
  CC=O.NCC[SiH3]   Ea = 364 kJ/mol; reaction energy 51 kJ/mol
  C.NCC([SiH3])C=O   Ea = 365 kJ/mol; reaction energy 28 kJ/mol